Isomers, calculated energies in kJ/mol (gas phase, electronic energies; best shapes found)

| isomer | energy |
|---|---|
| C=C/C=C/C=O | 0 |
| C=CC(=C)C=O | 3 ± 1 |
| CC=C=CC=O | 47 ± 1 |
| C=CC1=CC1O | 164 ± 1 |
| OCC=C1C=C1 | 215 ± 1 |

| isomer | energy |
|---|---|
| CC1=NN/C(=C(\C)O)C1 | 0 |
| C/C([O-])=C1/CC(C)N=[NH+]1 | 29 ± 3 |
| CC([O-])=C=[NH+]N=C(C)C | 153 ± 3 |

| isomer | energy |
|---|---|
| NC1(CBr)CCCO1 | 0 |
| NCCCC(=O)CBr | 17 ± 2 |
| CCCOC(=N)CBr | 22 ± 2 |
| C=CCC(N)(O)CBr | 40 ± 2 |
| N=C(CBr)CCCO | 40 ± 2 |
| N/C(=C\Br)CCCO | 42 ± 2 |
| [NH3+]C1([CH-]Br)CCCO1 | 268 ± 2 |

| isomer | energy |
|---|---|
| C[C@H]1[C@@H](C)/C(=N/CP)C[C@H]1O | 0 |
| C=C(NCPC=O)C(C)CC | 45 ± 3 |
| C=C(NCP)[C@H](C)[C@H](C)C=O | 46 ± 3 |
| C/C=C(/CO/C=C/C)NCP | 127 ± 3 |

| isomer | energy |
|---|---|
| N=C(Cl)/C(Br)=C(/O)Br | 0 |
| N=C(Br)/C(Br)=C(/O)Cl | 5 ± 2 |
| N=C=C(Br)C(O)(Cl)Br | 61 ± 2 |

| isomer | energy |
|---|---|
| CC/N=C\[C@]1(N)CC[C@H](C)C1 | 0 |
| CC/N=C\C(=N)CC(C)CC | 32 ± 3 |
| CC/N=C/[C@]1(N)C[C@@H](C)[C@@H]1C | 37 ± 3 |
| CCN=C=C(N)CC(C)CC | 80 ± 3 |

| isomer | energy |
|---|---|
| BN1C=NOC1 | 0 |
| BN1C/C1=N\O | 162 ± 2 |
| BN1CC1N=O | 177 ± 2 |

| isomer | energy |
|---|---|
| CC1C/C(=C/C(=N)Cl)S1 | 0 |
| CC(S)CC#CC(=N)Cl | 103 ± 3 |
| CC1CC(=C=C(N)Cl)S1 | 110 ± 3 |
| C=CCC(S)=C=C(N)Cl | 138 ± 3 |

| isomer | energy |
|---|---|
| CC(Cl)OCN(C)C=O | 0 |
| CCOCN(C)C(=O)Cl | 1 ± 3 |
| CNCOCCC(=O)Cl | 42 ± 3 |

| isomer | energy |
|---|---|
| C/C(P)=C(C)\C=C(\O)F | 0 |
| C=C(P)/C(C)=C/C(O)F | 2 ± 3 |
| C=C1P[C@]1(C)C[C@@H](O)F | 19 ± 3 |
| C=C(P)[C@H](C)[C@@H]1O[C@H]1F | 69 ± 3 |